Calculated start, saddle point and product (gas phase, no zero-point energy; machine-learned potential, ±0.6 kcal/mol)

SC1CCCC1 → C1=CCCC1.S (loss of hydrogen sulfide)

Reactant (Å):
C 1.085 0.124 0.772
C 0.592 1.390 0.037
C -0.729 0.986 -0.624
C -0.509 -0.484 -0.963
C 0.192 -1.037 0.280
S -0.981 -1.437 1.618
H 1.024 0.232 1.855
H 2.127 -0.087 0.537
H 0.481 2.239 0.708
H 1.312 1.675 -0.731
H -0.971 1.594 -1.494
H -1.551 1.072 0.088
H -1.423 -1.023 -1.208
H 0.174 -0.570 -1.813
H 0.771 -1.933 0.069
H -1.640 -2.408 0.975

Transition state (Å), 63.6 kcal/mol above it:
C 1.022 -0.001 0.617
C 0.579 1.356 0.070
C -0.650 0.986 -0.772
C -0.312 -0.403 -1.332
C 0.583 -0.986 -0.294
S -0.991 -1.476 1.861
H 0.271 -0.250 1.573
H 1.993 -0.120 1.089
H 0.350 2.072 0.855
H 1.368 1.778 -0.555
H -0.868 1.713 -1.549
H -1.518 0.899 -0.120
H -1.177 -1.022 -1.558
H 0.277 -0.313 -2.255
H 0.925 -2.010 -0.299
H -1.896 -1.887 2.775

Product (Å), at 16.8 kcal/mol:
C 1.388 0.050 0.309
C 0.734 1.373 0.006
C -0.491 0.965 -0.836
C -0.166 -0.434 -1.392
C 0.899 -0.932 -0.452
S -1.665 -1.517 1.845
H -0.709 -0.754 2.378
H 2.189 -0.065 1.026
H 0.453 1.924 0.904
H 1.420 2.012 -0.555
H -0.723 1.687 -1.617
H -1.361 0.890 -0.184
H -1.042 -1.082 -1.414
H 0.222 -0.387 -2.413
H 1.242 -1.957 -0.434
H -2.435 -1.437 2.936

Bond lengths, start to saddle to product (Å; atoms in order): C1–H7 1.09, 1.24, 3.05; C5–S6 1.82, 2.71, 3.49; S6–H7 2.62, 1.78, 1.33


CC[N+]1([BH2-]OC(C)=O)C=N1 → CC[N+]12CN1[BH-]2OC(C)=O

Reactant (Å):
B 1.058 0.492 -0.851
O 0.700 -0.738 -0.114
C 1.590 -1.726 -0.107
C 1.090 -2.931 0.644
O 2.671 -1.666 -0.642
H 1.114 0.365 -2.046
H 1.975 1.115 -0.371
H 0.813 -2.648 1.659
H 0.198 -3.320 0.156
H 1.860 -3.694 0.667
C -1.807 0.678 1.182
C -1.589 0.864 -0.306
N -0.248 1.417 -0.568
C -0.008 2.761 -0.242
N -0.278 2.743 -1.458
H -1.786 1.634 1.707
H -1.040 0.028 1.595
H -2.782 0.225 1.355
H -1.632 -0.083 -0.836
H -2.315 1.550 -0.737
H 0.304 3.372 0.587

Transition state (Å), 20.2 kcal/mol above it:
B 0.805 0.372 -0.901
O 0.735 -0.748 -0.037
C 1.825 -1.540 0.114
C 1.502 -2.767 0.913
O 2.908 -1.261 -0.320
H 1.371 0.356 -1.946
H 1.430 1.528 -0.344
H 1.290 -2.474 1.941
H 0.611 -3.251 0.517
H 2.346 -3.446 0.896
C -1.987 0.592 1.018
C -1.881 0.893 -0.466
N -0.511 1.178 -0.884
C 0.219 2.314 -0.443
N -0.232 2.499 -1.658
H -1.681 1.452 1.612
H -1.366 -0.257 1.288
H -3.022 0.364 1.269
H -2.221 0.049 -1.064
H -2.472 1.764 -0.740
H 0.220 2.824 0.508

Product (Å), at -38.6 kcal/mol:
B 0.983 0.334 -0.533
O 0.461 -0.981 -0.695
C 1.186 -1.906 -1.348
C 0.574 -3.270 -1.227
O 2.188 -1.655 -1.964
H 2.138 0.501 -0.299
H 1.462 2.742 0.003
H 0.425 -3.518 -0.178
H -0.404 -3.269 -1.706
H 1.216 -4.004 -1.702
C -1.386 1.053 2.339
C -1.366 1.003 0.823
N -0.006 1.230 0.342
C 0.432 2.483 -0.220
N 0.142 1.440 -1.169
H -1.077 2.031 2.706
H -0.715 0.302 2.752
H -2.392 0.853 2.702
H -1.665 0.025 0.452
H -2.020 1.754 0.378
H -0.288 3.291 -0.186

Bond lengths, start to saddle to product (Å; atoms in order): B1–H7 1.21, 1.43, 2.51; B1–N15 2.69, 2.48, 1.53; H7–C14 2.58, 1.45, 1.09